Calculated reactions, lowest barriers found (electronic energies, gas phase; reactants and products apart; ±3 kJ/mol)

reaction, barrier, reaction energy (kJ/mol)
CCC(=N)SN.NCC1C=C1Br>>C/C=C(\N[C@H]1[C@H](Br)[C@@H]1CN)SN  129  -149
CCC(=N)SN.NCC1C=C1Br>>CC[C@](N)(SN)[C@]1(Br)C=C1CN  168  -97
CCC(C)=C=NCCN>>C=CN.CCC(C)C#N  170  -51
CCC(C)=C=NCCN>>CCC(C)C1=NCCN1  201  -135
CCC(C)=C=NCCN>>CCC(C)C#[N+][CH-]CN  269  85
CCC(C)=C=NCCN>>C=C.CC#CNCCN  277  161
CCC(C)=C=NCCN>>C=N.CCC(C)=C=NC  443  97
C=NC(=C)CO.CC1CSC1=O>>C[C@H]1CS[C@@]12CC(CO)=NCO2  110  -102
CC(O)/C=N/N.NOC=C=O>>CC(/C=N/N)OC(=O)CON  147  -200